Isomers by computed energy, kJ/mol (electronic energies, gas phase; best shapes found; machine-learned potential, ±2 kJ/mol)

| isomer | energy |
|---|---|
| OC(O)CC=S | 0 |
| OC(O)/C=C\S | 6 |
| OC1CCSO1 | 7 |
| O[C@H]1C[C@H](O)S1 | 10 |
| O[C@H]1C[C@H](S)O1 | 39 |

| isomer | energy |
|---|---|
| N=CC(=O)CCP | 0 |
| N=C[C@]1(O)C[C@@H]1P | 64 |
| N=C=C(O)CCP | 102 |
| OC1(CCP)C=N1 | 129 |

| isomer | energy |
|---|---|
| C[C@@](P)(S)[C@@H](N)C=O | 0 |
| C[C@@H](O)[C@H](N)C(P)=S | 3 |
| NCC(P)(S)CC=O | 11 |
| N=C[C@H](O)C[C@@H](P)S | 24 |
| N[C@H]1[C@H](O)C[C@@]1(P)S | 38 |
| NC1C(O)CC12[PH3]S2 | 146 |

| isomer | energy |
|---|---|
| C=CC1=C2C(=O)CC2CS1 | 0 |
| C=CC(=S)C1=C(C)CC1=O | 15 |
| C=C/C(S)=C1/C(=C)CC1=O | 31 |
| CC1=CC(=O)[C@]12C(=S)[C@@H]2C | 108 |
| C=CC(=S)C1=C(O)C=C1C | 173 |